Lowest calculated barriers found (gas phase, no zero-point energy; closed-shell steps only)

CC#CC1=NSCC1
* C=C=C=C1CCSN1, activation energy 63.9 ± 0.6 kcal/mol   energy change +22.4 ± 0.6 kcal/mol
* CC#C/C(=C/C)N=S, activation energy 84.0 ± 0.6 kcal/mol   energy change +33.2 ± 2.1 kcal/mol
* C=C=C=C=NSCC, activation energy 100.8 ± 0.6 kcal/mol   energy change +37.2 ± 0.6 kcal/mol
* CC1=C=C=NSCC1, activation energy 101.7 ± 0.6 kcal/mol   energy change +30.8 ± 0.6 kcal/mol